Calculated reactions, lowest barriers found (gas phase, electronic energies; reactants and products apart; closed-shell steps only)

reaction, reaction energy, barrier (kcal/mol)
N=C([SiH3])CO.N=CC(O)=S>>N=CC(=S)OC(N)([SiH3])CO  -12.0 ± 0.7  3.9 ± 0.7
N=C([SiH3])CO.N=CC(O)=S>>N=C(CO)[SiH2][NH2+]/C=C(\O)[S-]  -7.2 ± 0.8  39.4 ± 2.1
N=C([SiH3])CO.N=CC(O)=S>>N=C(CO)[SiH2]S/C(O)=C/N  -30.7 ± 0.7  47.4 ± 0.7
N=C([SiH3])CO.N=CC(O)=S>>N=CC(O)SOCC(=N)[SiH3]  13.5 ± 0.7  72.5 ± 0.7
NC(CBr)N([SiH3])C(=O)CF>>NC(CBr)/N=C(\CF)O[SiH3]  2.8 ± 0.7  14.0 ± 0.7
NC(CBr)N([SiH3])C(=O)CF>>N=CCBr.O/C(CF)=N/[SiH3]  28.0 ± 0.7  36.8 ± 0.7
BNC(=O)OC.NNOC1CC1>>BNC(=O)C(OC)ONN.C=C  9.3 ± 0.8  71.6 ± 0.8
CCC/C(=C/O)OC>>C=C.C=C(CO)OC  28.8 ± 0.3  62.0 ± 0.3
CCC/C(=C/O)OC>>CC[C@H]1[C@H](O)[C@H]1OC  14.3 ± 0.3  84.4 ± 0.3
C1=CCPC1>>C1=CC=[PH]=C1.[H][H]  29.2 ± 0.3  66.0 ± 0.4
C1=CCPC1>>C=CCC=P  24.1 ± 0.4  76.0 ± 0.3
F[C@@]1(Cl)[C@H]2C=C[C@H](C2)[C@H]1Cl>>C1=CCC=C1.F/C(Cl)=C\Cl  36.0 ± 0.7  55.5 ± 0.7
F[C@@]1(Cl)[C@H]2C=C[C@H](C2)[C@H]1Cl>>Cl.FC1=C(Cl)[C@@H]2C=C[C@H]1C2  31.2 ± 0.7  59.3 ± 0.7
C/C=C/N(C)C=O>>C/N=C/C(C)C=O  13.4 ± 0.5  56.0 ± 0.5
C/C=C/N(C)C=O>>C#CC.C/N=C/O  47.0 ± 0.5  77.3 ± 0.5
C/C=C/N(C)C=O>>C/C=C/NC.[C-]#[O+]  18.3 ± 0.5  85.9 ± 0.5
C/C=C/N(C)C=O>>C=C/C=N/C.C=O  42.0 ± 0.5  96.5 ± 0.5
C/C=C/N(C)C=O>>C=O.CC=C=NC  50.9 ± 0.5  101.0 ± 0.5
C/C=C/N(C)C=O>>C=CC.CN=C=O  15.1 ± 0.5  101.6 ± 0.5
C1=C(C2=NC2)N1.N=C1CC=CP1>>N=C1C[C@H]([C@]2(C3=NC3)C=N2)CP1  -58.8 ± 0.8  10.3 ± 0.8
C1=C(C2=NC2)N1.N=C1CC=CP1>>N=C1CC[C@H]([C@]2(C3=NC3)C=N2)P1  -58.0 ± 0.8  14.3 ± 0.9
C1=C(C2=NC2)N1.N=C1CC=CP1>>N=C1C=C[C@H]([C@H]2N[C@@H]2C2=NC2)P1  -70.1 ± 0.8  19.2 ± 0.8